Calculated reaction path (gas phase, electronic energies; ±0.4 kcal/mol)

COCC(N)=S → COCC(=N)S ([1,3] hydrogen shift)

Start (Å)
C -0.20 0.43 0.53
C -1.08 -0.72 0.95
S -2.04 -0.59 2.28
N -1.00 -1.79 0.17
O 0.54 0.10 -0.62
C 1.41 1.14 -1.01
H -0.83 1.30 0.35
H 0.47 0.68 1.36
H -1.55 -2.60 0.39
H -0.38 -1.78 -0.62
H 1.93 0.81 -1.90
H 2.14 1.35 -0.22
H 0.85 2.05 -1.23

Saddle point (Å), 40.5 kcal/mol above the start
C -0.14 0.41 0.46
C -0.99 -0.77 0.79
S -2.08 -0.89 2.10
N -1.01 -1.88 0.13
O 0.62 0.13 -0.68
C 1.46 1.21 -1.03
H -0.79 1.28 0.30
H 0.50 0.64 1.32
H -1.94 -2.21 1.10
H -0.41 -1.98 -0.69
H 2.00 0.92 -1.92
H 2.16 1.44 -0.23
H 0.87 2.11 -1.25

Product (Å), 13.3 kcal/mol from the start
C -0.14 0.31 0.38
C -0.92 -0.97 0.59
S -1.97 -0.89 2.01
N -0.86 -2.00 -0.13
O 0.67 0.16 -0.76
C 1.46 1.30 -0.98
H -0.84 1.14 0.26
H 0.47 0.51 1.27
H -2.44 -2.13 1.83
H -0.20 -1.84 -0.89
H 2.05 1.11 -1.87
H 2.13 1.49 -0.14
H 0.84 2.19 -1.15

Bond lengths, start to saddle to product (Å; atoms in order): N4–H9 1.00, 1.38, 2.53; S3–H9 2.80, 1.66, 1.34


NC(=S)CBr → N=C(S)CBr ([1,3] hydrogen shift)

Start (Å)
N -0.40 1.06 -0.67
C 0.05 -0.18 -0.58
S 0.40 -1.15 -1.87
C 0.27 -0.76 0.80
Br -0.16 0.42 2.30
H -0.55 1.46 -1.59
H -0.59 1.61 0.15
H 1.31 -1.03 0.91
H -0.35 -1.64 0.92

Saddle point (Å), 40.0 kcal/mol above the start
N -0.06 -1.09 -0.98
C -0.42 -0.09 -0.25
S -2.07 0.25 -0.57
C 0.40 0.69 0.73
Br 2.22 0.05 0.88
H -1.37 -1.01 -1.40
H 0.90 -1.44 -0.92
H -0.05 0.62 1.72
H 0.45 1.73 0.43

Product (Å), 12.5 kcal/mol from the start
N 0.21 -1.21 -1.01
C -0.27 -0.25 -0.33
S -1.96 0.23 -0.50
C 0.43 0.62 0.69
Br 2.26 0.12 1.01
H -2.22 -0.69 -1.43
H 1.19 -1.35 -0.78
H -0.08 0.57 1.65
H 0.44 1.66 0.35

Changing bonds at start, saddle and product (Å; atoms numbered as listed): N1–H6 1.00, 1.38, 2.52; S3–H6 2.79, 1.66, 1.34


CC(=N)C(S)C1=CC1 → C[C@]1(N)S[C@H]1C1=CC1

Start (Å)
C -1.31 -1.64 0.38
C -1.15 -0.40 -0.45
N -2.07 0.42 -0.74
C 0.27 -0.13 -0.91
S 0.38 0.89 -2.41
C 1.04 0.47 0.20
C 1.08 1.00 1.38
C 2.39 0.98 0.61
H -0.63 -1.62 1.23
H -1.07 -2.53 -0.21
H -2.33 -1.74 0.75
H -2.95 0.14 -0.33
H 0.75 -1.08 -1.18
H -0.71 1.61 -2.10
H 0.60 1.31 2.28
H 2.75 1.90 0.17
H 3.16 0.28 0.89

Saddle point (Å), 20.1 kcal/mol above the start
C -1.41 -1.86 0.06
C -0.96 -0.52 -0.36
N -1.76 0.49 -0.34
C 0.44 -0.28 -0.80
S 0.32 0.59 -2.41
C 1.13 0.55 0.21
C 1.11 1.36 1.22
C 2.44 1.19 0.53
H -0.79 -2.20 0.88
H -1.24 -2.54 -0.78
H -2.46 -1.89 0.34
H -2.73 0.41 -0.09
H 0.94 -1.23 -0.91
H -1.41 1.31 -0.85
H 0.57 1.90 1.98
H 2.80 1.98 -0.12
H 3.22 0.60 1.00

Product (Å), -1.7 kcal/mol from the start
C -1.51 -1.95 -0.41
C -0.93 -0.57 -0.40
N -1.65 0.34 0.40
C 0.53 -0.42 -0.47
S -0.27 0.00 -2.07
C 1.21 0.67 0.23
C 1.23 1.65 1.08
C 2.51 1.41 0.32
H -1.54 -2.34 0.61
H -0.92 -2.61 -1.04
H -2.53 -1.93 -0.80
H -2.62 0.39 0.12
H 1.11 -1.33 -0.53
H -1.26 1.27 0.36
H 0.73 2.26 1.81
H 2.79 2.09 -0.48
H 3.35 0.95 0.83

Changing bonds at start, saddle and product (Å; atoms numbered as listed): S5–H14 1.34, 2.43, 2.92; C2–S5 2.80, 2.65, 1.88; N3–H14 2.26, 1.03, 1.01